Calculated reactions, lowest barriers found (gas phase, no zero-point energy; products apart; closed-shell steps only)

**N#CCOCc1cccs1**
  C=C=N.O=Cc1cccs1   barrier 2.69 ± 0.03 eV, energy change 1.00 ± 0.03 eV
  [C]1COC(c2cccs2)N1   barrier 3.18 ± 0.03 eV, energy change 1.31 ± 0.03 eV
  C1=COC[C@H]2SC=C[C@@H]2N=1   barrier 3.30 ± 0.03 eV, energy change 2.33 ± 0.03 eV
  C=C=CC(=S)COCC#N   barrier 4.67 ± 0.03 eV, energy change 2.05 ± 0.03 eV

---

**OCCCOCc1ccc(C(F)(F)F)cc1**
  C=CCOCc1ccc(C(F)(F)F)cc1.O   barrier 3.11 ± 0.05 eV, energy change 0.60 ± 0.05 eV  (loss of water)
  CCCO.O=Cc1ccc(C(F)(F)F)cc1   barrier 4.02 ± 0.10 eV, energy change 0.11 ± 0.05 eV

---

**CC(=O)OCOCCC(=O)O**
  C=C(O)OCOCCC(=O)O   barrier 3.40 ± 0.02 eV, energy change 1.23 ± 0.02 eV  ([1,3] hydrogen shift)
  C=C=O.O=C(O)CCOCO   barrier 3.55 ± 0.02 eV, energy change 1.60 ± 0.02 eV  (loss of ketene)
  CC(=O)OCOCC=C=O.O   barrier 3.61 ± 0.02 eV, energy change 1.62 ± 0.02 eV  (loss of water)
  CCOCOC(C)=O.O=C=O   barrier 3.65 ± 0.02 eV, energy change -0.24 ± 0.02 eV  (loss of carbon dioxide)
  CC(=O)OCOCCO.[C-]#[O+]   barrier 5.00 ± 0.02 eV, energy change 1.13 ± 0.02 eV  (loss of carbon monoxide)